Easiest reactions found, calculated (electronic energies, gas phase; products apart)

Start: C=C(C)OC#CCP
1. C#CC.O=C=CCP; energy change 2.2 ± 0.6 kcal/mol; activation energy 45.4 ± 0.6 kcal/mol
2. C=C=C.O=C=CCP; energy change 3.6 ± 0.6 kcal/mol; activation energy 49.0 ± 0.6 kcal/mol
3. C=C(C)O/C=C1\CP1; energy change -16.4 ± 0.6 kcal/mol; activation energy 57.3 ± 2.1 kcal/mol
4. C#CC.OC#CCP; energy change 31.5 ± 0.6 kcal/mol; activation energy 72.3 ± 0.6 kcal/mol